Loss of propene: 10 computed examples (gas phase, electronic energies; products apart, ions in contact; closed-shell steps only; ±0.6 kcal/mol)

(barrier, reaction energy; kcal/mol)
- C=CC/C(C)=N\O → C=CC.CC#[N+][O-]: 76.6, 32.4
- C=C(C)OCOCN → C=CC.NCOC=O: 101.8, -6.8
- C=C=C(NCS)C(C)C → C=CC.CC#CNCS: 64.8, 28.6
- CC(C)C/C(C#N)=N/O → C=C(C#N)NO.C=CC: 64.1, 38.3
- CC(C)C#[N+]C(C)(C)C → C#[N+]C(C)(C)C.C=CC: 58.2, 36.7
- C=C(C)C(C)(C#N)C(C)C → C=C(C)C(C)=C=N.C=CC: 64.5, 45.5
- C=CCC1(C)CCN1 → C=C1CCN1.C=CC: 62.7, 22.4
- CCCO[C@@H]1C(=O)[C@H]1CC → C=CC.CC[C@@H]1C(=O)[C@H]1O: 72.2, 16.3
- CC(C)C(=S)C(=O)Cl → C=CC.OC(Cl)=C=S: 70.7, 55.2
- CCCO[C@@](F)(S)[C@@H](C)O → C=CC.C[C@@H](O)[C@](O)(F)S: 68.1, 15.9